Calculated reactions, lowest barriers found (electronic energies, gas phase; reactants and products apart; closed-shell steps only; machine-learned potential)

{
 "reactant": "C=CC(=S)C1(N)CNO1",
 "reactions_kcal_mol": [
  {
   "product": "C=CC(=S)C(=[NH2+])CN[O-]",
   "barrier": 27,
   "reaction_energy": 2,
   "error": 2,
   "type": "ring opening"
  },
  {
   "product": "C=CC(=S)C(N)=O.C=N",
   "barrier": 40,
   "reaction_energy": -45,
   "error": 2,
   "type": "retro-[2+2] cycloaddition"
  },
  {
   "product": "C[C@H]1C(=S)[C@]2(N)CN1O2",
   "barrier": 76,
   "reaction_energy": -12,
   "error": 1
  }
 ]
}


{
 "reactant": "CS[C@H](C)[C@H](C)C=O",
 "reactions_kcal_mol": [
  {
   "product": "C/C=C/O.C=CSC",
   "barrier": 61,
   "reaction_energy": 31,
   "error": 1
  },
  {
   "product": "C=CC(C)C=O.CS",
   "barrier": 70,
   "reaction_energy": 24,
   "error": 1,
   "type": "loss of methanethiol"
  },
  {
   "product": "CSC(C)/C(C)=C\\O",
   "barrier": 72,
   "reaction_energy": 5,
   "error": 1,
   "type": "[1,3] hydrogen shift"
  },
  {
   "product": "CSC(C)/C(C)=C/O",
   "barrier": 72,
   "reaction_energy": 6,
   "error": 1,
   "type": "[1,3] hydrogen shift"
  },
  {
   "product": "CCC(C)SC.[C-]#[O+]",
   "barrier": 84,
   "reaction_energy": 0,
   "error": 1,
   "type": "loss of carbon monoxide"
  }
 ]
}


{
 "reactant": "C[SiH](N)/C(=C\\O)CS",
 "reactions_kcal_mol": [
  {
   "product": "C/[Si](N)=C(\\C=O)CS.[H][H]",
   "barrier": 41,
   "reaction_energy": 38,
   "error": 1,
   "type": "loss of hydrogen"
  },
  {
   "product": "C[Si@H](N)[C@@H](C=O)CS",
   "barrier": 56,
   "reaction_energy": -5,
   "error": 1,
   "type": "[1,3] hydrogen shift"
  },
  {
   "product": "C[Si@H](N)[C@]1(CO)CS1",
   "barrier": 61,
   "reaction_energy": -1,
   "error": 2
  },
  {
   "product": "C[SiH]=N.O/C=C/CS",
   "barrier": 79,
   "reaction_energy": 55,
   "error": 1
  },
  {
   "product": "C.N=[SiH]/C(=C\\O)CS",
   "barrier": 84,
   "reaction_energy": 39,
   "error": 1,
   "type": "loss of methane"
  }
 ]
}


{
 "reactant": "COC(N)(O)/C(F)=C(\\O)F",
 "reactions_kcal_mol": [
  {
   "product": "CO/C(N)=C(\\F)C(=O)F.O",
   "barrier": 22,
   "reaction_energy": -10,
   "error": 1,
   "type": "loss of water"
  },
  {
   "product": "CO.NC(=O)/C(F)=C(\\O)F",
   "barrier": 42,
   "reaction_energy": -10,
   "error": 1,
   "type": "loss of methanol"
  },
  {
   "product": "CO.N=C(O)/C(F)=C(\\O)F",
   "barrier": 57,
   "reaction_energy": 8,
   "error": 1,
   "type": "loss of methanol"
  }
 ]
}


{
 "reactant": "C=NC(=O)C=N.N=CC1CO1",
 "reactions_kcal_mol": [
  {
   "product": "N=C/C(O)=N/CC(=N)C1CO1",
   "barrier": 38,
   "reaction_energy": -29,
   "error": 1,
   "type": "addition"
  },
  {
   "product": "N=C/C(O)=N/CC1(C=N)CO1",
   "barrier": 38,
   "reaction_energy": -23,
   "error": 1,
   "type": "addition"
  },
  {
   "product": "N=C/C(O)=N/C[C@H]1O[C@@H]1C=N",
   "barrier": 38,
   "reaction_energy": -25,
   "error": 1,
   "type": "addition"
  },
  {
   "product": "C/N=C(/C=N)O[C@H]1O[C@H]1C=N",
   "barrier": 57,
   "reaction_energy": -10,
   "error": 1,
   "type": "addition"
  }
 ]
}


{
 "reactant": "C=C(N)CC(C)(C)NC",
 "reactions_kcal_mol": [
  {
   "product": "CNC(C)(C)CC(C)=N",
   "barrier": 85,
   "reaction_energy": -2,
   "error": 1
  },
  {
   "product": "C.C=C(N)/C=C(\\C)NC",
   "barrier": 98,
   "reaction_energy": 15,
   "error": 1,
   "type": "loss of methane"
  },
  {
   "product": "CN1CC(N)CC1(C)C",
   "barrier": 108,
   "reaction_energy": -5,
   "error": 1
  }
 ]
}


{
 "reactant": "C#CC(=N)SC.OSC1CO1",
 "reactions_kcal_mol": [
  {
   "product": "CSC(N)=C=COSC1CO1",
   "barrier": 27,
   "reaction_energy": -10,
   "error": 1,
   "type": "addition"
  },
  {
   "product": "C=C=C(NS(=O)C1CO1)SC",
   "barrier": 49,
   "reaction_energy": -8,
   "error": 1,
   "type": "addition"
  },
  {
   "product": "CSC(=N)/C=C/OSC1CO1",
   "barrier": 52,
   "reaction_energy": -33,
   "error": 1,
   "type": "addition"
  },
  {
   "product": "CSC(N)=C=CC1(SO)CO1",
   "barrier": 59,
   "reaction_energy": -23,
   "error": 1,
   "type": "addition"
  }
 ]
}


{
 "reactant": "C=C1SC2OC1=C2N",
 "reactions_kcal_mol": [
  {
   "product": "CC1=C2OC(S1)C2=N",
   "barrier": 25,
   "reaction_energy": -1,
   "error": 1,
   "type": "[1,5] hydrogen shift"
  }
 ]
}